Lowest calculated barriers found (electronic energies, gas phase; reactants and products apart)

**C=CN(C)CO.S=CCl**
- CN(CO)[C@@H]1C[C@@H](Cl)S1: energy change -100 ± 3 kJ/mol, Ea = 29 ± 3 kJ/mol
- C=CN(C)COC=S.Cl: energy change -26 ± 3 kJ/mol, Ea = 123 ± 3 kJ/mol
- CC(Cl)N(C)CO.[C-]#[S+]: energy change +39 ± 3 kJ/mol, Ea = 154 ± 3 kJ/mol
- C=CN(C)COSCCl: energy change -24 ± 3 kJ/mol, Ea = 235 ± 3 kJ/mol

**CC1(C)OCSC=C1F**
- C=O.CC(C)=C(F)C=S: energy change +115 ± 3 kJ/mol, Ea = 173 ± 3 kJ/mol
- C=C(C)/C(F)=C\SCO: energy change +54 ± 3 kJ/mol, Ea = 285 ± 3 kJ/mol
- CC(C)(F)C1=CSCO1: energy change -12 ± 3 kJ/mol, Ea = 366 ± 3 kJ/mol

**C=CC1(CCl)NN1C**
- C=NN/C(=C\C)CCl: energy change -65 ± 2 kJ/mol, Ea = 141 ± 2 kJ/mol
- C=C[C-](CCl)/[NH+]=N/C: energy change +11 ± 2 kJ/mol, Ea = 149 ± 9 kJ/mol
- C=C[C-](CCl)[N+](C)=N: energy change +10 ± 2 kJ/mol, Ea = 150 ± 2 kJ/mol
- C=NN/C(=C/C)CCl: energy change -64 ± 2 kJ/mol, Ea = 240 ± 2 kJ/mol
- C=CC(N)(CCl)N=C: energy change -115 ± 2 kJ/mol, Ea = 250 ± 2 kJ/mol
- C=C/C(=C/Cl)NNC: energy change -23 ± 2 kJ/mol, Ea = 263 ± 2 kJ/mol

**C/C(S)=C\P.CC1=C(Cl)NN1**
- C[C@@H]1NN[C@@]1(Cl)[C@@](C)(S)C=P: energy change -104 ± 3 kJ/mol, Ea = 110 ± 3 kJ/mol
- C[C@@](S)(CP)[C@]1(C)NN=C1Cl: energy change -131 ± 3 kJ/mol, Ea = 121 ± 3 kJ/mol
- CC1=NN[C@@]1(Cl)[C@@H](P)[C@H](C)S: energy change -131 ± 3 kJ/mol, Ea = 128 ± 3 kJ/mol
- C=C1NN[C@@]1(Cl)[C@@](C)(S)CP: energy change -107 ± 3 kJ/mol, Ea = 159 ± 3 kJ/mol